Easiest reactions found, calculated (gas phase, electronic energies; products apart; closed-shell steps only; ±0.8 kcal/mol)

Start: CON(CF)C(CN)CCN
* CO.NCC/C(CN)=N/CF, barrier 61.6 kcal/mol, ΔE -17.0 kcal/mol
* C=C(CCN)N(CF)OC.N, barrier 69.8 kcal/mol, ΔE 13.6 kcal/mol
* C=CC(CN)N(CF)OC.N, barrier 72.6 kcal/mol, ΔE 14.9 kcal/mol